Loss of methanethiol, calculated (gas phase, electronic energies; products apart; closed-shell steps only; ±0.7 kcal/mol)

reaction energy in kcal/mol
CCN(C)CC(P)(Cl)SC | CCN(C)CC(=P)Cl.CS | +19.4
CCC(PC=O)SC | C/C=C/PC=O.CS | +22.1
CSC(C)(C)C(C)C1CCC1 | CC(C)=C(C)C1CCC1.CS | +21.6
C=C(C)C(N)(CC)SC | C=C(C)C(=N)CC.CS | +14.9
C#CC(C)CSC | C#CC(=C)C.CS | +19.9
CCC(=C=O)C(S)(OC)SC | CCC(=C=O)C(=S)OC.CS | -2.7
CS[C@](C)(P)[C@H](C)N(C)C[SiH3] | CC(=P)C(C)N(C)C[SiH3].CS | +17.4